Calculated relative energies of isomers, kJ/mol (electronic energies, gas phase; best shapes found; ±3 kJ/mol)

O=C(CS)C(=O)CCCl < O=C1CSC1(O)CCCl < O=C(CCCl)C1(O)CS1 < O=C(CS)/C(O)=C/CCl
0, 10, 11, 13

---

C[C@H]1CC(=O)[C@](O)(CB(O)O)C1 < CC(C)CC(=O)/C(O)=C/B(O)O < CC(C)CC(=O)C(=O)CB(O)O < CC(C)CC1(O)OB(O)CC1=O
0, 30, 41, 45

---

CS(=O)CC(=O)C(=O)COC(F)(F)F < CS(=O)CC(=O)/C(O)=C/OC(F)(F)F < CS(=O)/C=C(/O)C(=O)COC(F)(F)F < C[S+](O)/C=C(/[O-])C(=O)COC(F)(F)F < C[S+](O)/C=C(\[O-])C(=O)COC(F)(F)F < C[S+]1C=C([O-])C(O)(COC(F)(F)F)O1 < [CH2-][S+]1CC(=O)C(O)(COC(F)(F)F)O1 < [CH2-][S+](O)CC(=O)C(=O)COC(F)(F)F
0, 6, 33, 50, 56, 62, 74, 118

---

C/C=C(C#N)\C(C)=N\C < C/C=N/C#C/C(C)=N/C < C=CNC#C/C(C)=N/C
0, 160, 177

---

NCC(=O)C1=CCC=CO1 < C#CCCC(=O)C(=O)CN < C#CC/C=C(\O)C(=O)CN < NCC1(O)C=C=CCC1=O < NCC1OC=C=CCC1=O < NCC(=O)C1CC=C=CO1
0, 90, 111, 144, 152, 202

---

ClCCC1CCNC1 < C=C(CCN)CCCl < CC1(CCCl)CCN1
0, 39, 60